Calculated reaction energies (gas phase, electronic energies; products apart; ±0.6 kcal/mol)

COC/C(=N/[CH:2](O)[SH:3])[NH2:1]>>COCC(/N=[CH:2]\O)=[NH:1].[SH2:3]
broken N1–H4, C2–S3; formed S3–H4
ΔE 7.4 kcal/mol

COC/C(=N/[CH:2](S)[OH:3])[NH2:1]>>COCC(/N=[CH:2]\S)=[NH:1].[OH2:3]
broken N1–H4, C2–O3; formed O3–H4
ΔE 15.3 kcal/mol

COC/C(N)=N/[CH:1]([OH:2])[SH:3]>>COC/C(N)=N/[CH:1]=[S:3].[OH2:2]
broken C1–O2, S3–H4; formed O2–H4
ΔE 9.9 kcal/mol

COC/C(=N/[CH:2](O)[SH:3])[NH2:1]>>COCC(/N=[CH:2]/O)=[NH:1].[SH2:3]
broken N1–H4, C2–S3; formed S3–H4
ΔE 14.5 kcal/mol

* * *

CC1=[C:1]=C([OH:2])COC1>>CC1=[CH:1]C(=[O:2])COC1
broken O2–H3; formed C1–H3
ΔE -50.2 kcal/mol

C[C:1]1=C=C(O)[CH2:2][O:3][CH2:4]1>>C[C:1]#CC(O)=[CH2:2].[O:3]=[CH2:4]
broken C1–C4, C2–O3
ΔE 4.5 kcal/mol

CC1=C=[C:1](O)[CH2:2][O:3][CH2:4]1>>CC(C#[C:1]O)=[CH2:4].[CH2:2]=[O:3]
broken C1–C2, O3–C4
ΔE 16.4 kcal/mol